Retro-[4+2] cycloaddition: 6 computed examples (gas phase, no zero-point energy; closed-shell steps only; from a machine-learned potential, ±0.6 kcal/mol)

(barrier; kcal/mol)
[SiH3]C1=C(Br)NOCC1 → C=C([SiH3])C(=N)Br.C=O: 25
CC1OCCC(C=N)=C1F → C=C(C=N)/C(F)=C\C.C=O: 62
C=C1CC(CON)=NC(C)C1 → C=C(CON)/N=C/C.C=C=C: 79
CC1(C)CC=CC(=O)O1 → C=CC=C=O.CC(C)=O: 64
CC1=C(N=N)NS[SiH2]C1 → C=C(C)C(=N)N=N.[SiH2]=S: 30
CC1=CC(C)CCS1 → C/C=C/C(C)=S.C=C: 54